Easiest reactions found, calculated (gas phase, no zero-point energy; products apart, ions in contact; ±0.6 kcal/mol)

Start: NC1=CNC[C@@H](N)[C@H]1S
* N[C@@H]1C=[NH+]C[C@@H](N)[C@H]1[S-], activation energy 45.2 kcal/mol, ΔE = 31.3 kcal/mol
* NC1=CC(N)CN=C1.S, activation energy 45.8 kcal/mol, ΔE = 15.8 kcal/mol
* C=CN.N=C/C(N)=C\S, activation energy 64.1 kcal/mol, ΔE = 28.9 kcal/mol
* N=C1CNC[C@@H](N)[C@H]1S, activation energy 71.9 kcal/mol, ΔE = -1.2 kcal/mol
* NC1=C[NH2+]CC(N)=C1.[SH-], activation energy 72.9 kcal/mol, ΔE = 50.9 kcal/mol
* NCCN/C=C(/N)C=S, activation energy 73.0 kcal/mol, ΔE = 13.0 kcal/mol